Calculated reactions, lowest barriers found (electronic energies, gas phase; reactants and products apart; ±0.03 eV)

# C=C(C)/C(C)=N\O

| product | barrier (eV) | reaction energy (eV) |
|---|---|---|
| CC(C)=C(C)N=O | 1.45 | 0.38 |

# C[Si](C)(S)CN.S=CNS

| product | barrier (eV) | reaction energy (eV) |
|---|---|---|
| CN.C[Si](C)(S)SNC=S | 1.83 | -0.78 |
| C.C[Si]([S-])(CN)[SH+]NC=S | 1.86 | 0.27 |
| C.C[Si](S)(CN)SNC=S | 2.05 | -0.83 |